Loss of hydrogen: 6 computed examples (gas phase, no zero-point energy; products apart; closed-shell steps only; from a machine-learned potential, ±2 kJ/mol)

(barrier, reaction energy; kJ/mol)
OC1COCOPO1>>O=CCOCOP=O.[H][H]  188  73
CC(=N)CO/C(O)=C(/O)Cl>>CC(=N)COC(=O)C(=O)Cl.[H][H]  296  6
CC#CNCNCCN>>C=C=C=NCNCCN.[H][H]  386  178
[BH3-]N(C#[O+])CCO>>BN1CCOC1=O.[H][H]  134  -95
CC1CN=CCC(O)=C1O>>CC1=C(O)C(=O)CC=NC1.[H][H]  304  69
OC1COCOPO1>>O=C1COCOPO1.[H][H]  386  81